Lowest calculated barriers found (electronic energies, gas phase; relative to separate molecules; machine-learned potential)

Reactant: C=C=CC(=O)Cl.C=CCSCO
Product: C=CC(C/C=C\SCO)C(=O)Cl
Barrier: 138 ± 4 kJ/mol
Reaction energy: -142 ± 4 kJ/mol

---

Reactant: CC1(Br)N=CC(=S)C1=C=S
Product: CC1(Br)N=CC2=C1C(=S)S2
Barrier: 93 ± 3 kJ/mol
Reaction energy: +78 ± 3 kJ/mol

Reactant: CC1(Br)N=CC(=S)C1=C=S
Product: CC1=NC=C(SBr)C1=C=S
Barrier: 170 ± 3 kJ/mol
Reaction energy: -15 ± 3 kJ/mol

Reactant: CC1(Br)N=CC(=S)C1=C=S
Product: C=C(Br)/N=C\C(=S)C#CS
Barrier: 243 ± 3 kJ/mol
Reaction energy: +195 ± 3 kJ/mol

Reactant: CC1(Br)N=CC(=S)C1=C=S
Product: CC1(Br)N=C=C(S)C1=C=S
Barrier: 295 ± 3 kJ/mol
Reaction energy: +260 ± 9 kJ/mol

Reactant: CC1(Br)N=CC(=S)C1=C=S
Product: [C-]#[N+]C(C)(Br)C(=C=S)C=S
Barrier: 321 ± 3 kJ/mol
Reaction energy: +133 ± 3 kJ/mol

---

Reactant: C=C/C=C(\C)O.C=CO/N=C/C
Product: C=C[C@@H](C(C)=O)[C@@H](C)O/N=C/C
Barrier: 116 ± 4 kJ/mol
Reaction energy: -128 ± 4 kJ/mol

---

Reactant: N=C=NCC1CO1.Nc1ccccc1
Product: N=C1C=CC=C[C@@H]1/C(N)=N\C[C@@H]1CO1
Barrier: 147 ± 4 kJ/mol
Reaction energy: +24 ± 4 kJ/mol